Calculated reactions, lowest barriers found (gas phase, electronic energies; reactants and products apart; closed-shell steps only)

From CCC(C(C)C)P(CO)OC
* C=O.CCC(POC)C(C)C, ΔE = 100 ± 3 kJ/mol; barrier 360 ± 3 kJ/mol
* C.C/C=C(\CC)P(CO)OC, ΔE = 68 ± 3 kJ/mol; barrier 403 ± 9 kJ/mol
* C.CC[C@H]1[C@H](C)COP1CO, ΔE = -5 ± 3 kJ/mol; barrier 466 ± 9 kJ/mol


From CNC1CNC1.N=CCC(O)F
* CN[C@H](CN)C/N=C/C[C@@H](O)F, ΔE = -126 ± 4 kJ/mol; barrier 292 ± 9 kJ/mol